Calculated reaction energies (gas phase, electronic energies; relative to separate molecules; products apart, ions in contact; machine-learned potential, ±3 kJ/mol)

**CN1PC1=C=S.[SiH3]P1CCC1**
- CN1P/C1=C/S[SiH2]P1CCC1: energy change -217 kJ/mol  (addition)
- CN([SiH2]P1CCC1)C(P)=C=S: energy change -205 kJ/mol

---

**CO[C@H]1CCC[C@@]1(N)OC=O**
- COC1CCCC1=N.O=CO: energy change 63 kJ/mol  (loss of formic acid)
- CO[C@H]1CCC[C@@]1(N)O.[C-]#[O+]: energy change 40 kJ/mol  (loss of carbon monoxide)
- CCCC(OC)C(=N)OC=O: energy change 58 kJ/mol

---

**C=CSSC1(OC)[SiH2]S1**
- COC(=S)[SiH2]SCC=S: energy change -59 kJ/mol
- COC(=S)S[SiH2]CC=S: energy change -91 kJ/mol
- C=CS[SiH2]SC(=S)OC: energy change -130 kJ/mol
- CO[C@]12[SiH2][C@H](CS1)SS2: energy change -33 kJ/mol
- CO[C@]12SS[C@@H](C)[Si@H]1S2: energy change -89 kJ/mol
- C=CSSC1=[SiH]S1.CO: energy change 143 kJ/mol  (loss of methanol)

---

**C=CC(Cl)C(=N)CC**
- C/C=C/Cl.CCC#N: energy change 16 kJ/mol
- C/C=C\Cl.CCC#N: energy change 13 kJ/mol
- C=C=CC(=N)CC.Cl: energy change 104 kJ/mol  (loss of hydrogen chloride)
- C=CC(Cl)/C(N)=C/C: energy change 5 kJ/mol  ([1,3] hydrogen shift)
- C/C=C\Cl.CC=C=N: energy change 128 kJ/mol
- C#C.CC/C(N)=C\Cl: energy change 175 kJ/mol  (loss of acetylene)
- CCC1=N[C@H](C)[C@H]1Cl: energy change 11 kJ/mol
- C=C/C(Cl)=C(\N)CC: energy change -8 kJ/mol  ([1,3] hydrogen shift)
- CCC1=NCCC1Cl: energy change -74 kJ/mol
- C=CCCl.CCC#N: energy change 23 kJ/mol
- C=CC(Cl)C#N.CC: energy change 48 kJ/mol  (loss of ethane)

---

**C[C@@]12C[C@@H](C1)ON[C@H]2Cl**
- C[C@@]12C=NO[C@@H](C1)C2.Cl: energy change 24 kJ/mol  (loss of hydrogen chloride)
- C[C@]1([C@H](Cl)NO)C=CC1: energy change 41 kJ/mol

---

**C=C=C(P)[C@]1(Cl)OCC[C@H]1N**
- C=C/C(P)=C(/Cl)C(N)CC=O: energy change -33 kJ/mol
- C=C=C(P)[C@@](O)(Cl)[C@H](N)C=C: energy change 41 kJ/mol
- C=C=C(P)C1=C(N)CC[OH+]1.[Cl-]: energy change 222 kJ/mol  (loss of chloride)

---

**CC1=NC(=O)SCC1(C)C**
- C=S.CC(C)=C(C)N=C=O: energy change 144 kJ/mol  (retro-[4+2] cycloaddition)
- CC(N=C=O)C(C)(C)C=S: energy change 45 kJ/mol
- C/C(=N/C=O)C(C)(C)C=S: energy change 112 kJ/mol
- CC1(C)CSCC1N=C=O: energy change -30 kJ/mol
- C=C1N=C(O)SCC1(C)C: energy change 24 kJ/mol  ([1,5] hydrogen shift)
- CC1=N[C@]2(O)C[C@@]1(C)CS2: energy change 13 kJ/mol
- C[C@]12CSC(O)=N[C@@]1(C)C2: energy change 66 kJ/mol

---

**C/C=C1/CC/C(=C(\C)O)OC1**
- C=C1CCC(=O)[C@](C)(O)[C@@H]1C: energy change -72 kJ/mol  ([3,3] sigmatropic shift)